[1,4] hydrogen shift, calculated barrier (gas phase, no zero-point energy; closed-shell steps only)

(barrier; kcal/mol)
C[BH2-][SH+]CS(C)=O | C[BH2-]SC[S+](C)O | 7.0 ± 0.5
C/N=C1/C=C([O-])[S+]=N1 | C=Nc1cc(=O)s[nH]1 | 22.9 ± 2.1
N#CC(Br)C(=O)C=N | N#C/C(Br)=C(/[O-])C=[NH2+] | 38.1 ± 0.6
CS/C=N/[SiH2]Cl | C=[S+][CH-]N[SiH2]Cl | 42.5 ± 0.4
C=CN(C[SiH2]N)PO | C[CH-]/[N+](C[SiH2]N)=P\O | 43.0 ± 0.6
CC(C)OC#CCCl | CC(C)=[O+]/[C-]=C/CCl | 61.7 ± 0.6